Easiest reactions found, calculated (gas phase, no zero-point energy; relative to separate molecules; ±2 kJ/mol)

**C#CCOOC.C#N**
1. COOC=C=CC=N; barrier 146 kJ/mol; energy change -56 kJ/mol  (addition)
2. C=NC=C=COOC; barrier 182 kJ/mol; energy change -15 kJ/mol  (addition)
3. C=C=C/N=C\OOC; barrier 233 kJ/mol; energy change -58 kJ/mol